Halogen transfer, calculated barrier and reaction energy (electronic energies, gas phase; relative to the pair in contact; products in contact; ±0.03 eV)

(barrier, reaction energy; eV)
C=[O+]C.FC(F)(F)c1ccc([SiH2]Cl)cc1 → COCF.F[C+](F)c1ccc([SiH2]Cl)cc1: 0.57, 0.14
C[C+](C)C.FC(F)(F)O[SiH2]Cl → CC(C)(C)F.FC(F)=[O+][SiH2]Cl: 0.59, 0.53
C=[O+]C.FC(F)(F)O[SiH2]Cl → COCF.FC(F)=[O+][SiH2]Cl: 0.71, 0.47
CC#[O+].FC(F)(F)O[SiH2]Cl → CC(=O)F.FC(F)=[O+][SiH2]Cl: 0.81, 0.29
CC#[O+].FC(F)(F)[SiH2]Cl → CC(=O)F.F[C+](F)[SiH2]Cl: 0.91, 0.85